Calculated reaction path (gas phase, no zero-point energy; ±0.6 kcal/mol)

C/N=C(\NCBr)ON(C)C → C=NC.CNC(=O)NCBr

Reactant (Å):
C 1.465 0.953 -1.446
N 0.781 0.440 -0.276
C -0.367 -0.065 -0.388
N -1.127 -0.313 -1.541
C -0.565 -1.020 -2.629
Br 0.120 -2.829 -2.162
O -1.137 -0.460 0.666
N -0.741 -0.134 2.008
C 0.463 -0.866 2.376
C -0.635 1.305 2.187
H 2.159 1.725 -1.124
H 0.783 1.392 -2.180
H 2.052 0.169 -1.930
H -2.040 -0.656 -1.281
H 0.294 -0.524 -3.053
H -1.323 -1.200 -3.380
H 0.545 -0.790 3.459
H 1.367 -0.485 1.905
H 0.320 -1.911 2.115
H -0.571 1.474 3.260
H 0.231 1.748 1.693
H -1.549 1.767 1.822

Transition state (Å), 26.0 kcal/mol above it:
C 1.232 1.263 -1.452
N 1.000 0.333 -0.359
C -0.004 -0.509 -0.412
N -0.814 -0.721 -1.547
C -0.245 -1.098 -2.783
Br 0.654 -2.879 -2.750
O -0.377 -1.107 0.652
N -0.975 0.127 1.983
C -0.464 -0.693 3.063
C -0.271 1.300 1.798
H 1.653 2.175 -1.034
H 0.329 1.515 -2.013
H 1.977 0.854 -2.136
H -1.594 -1.306 -1.279
H 0.533 -0.425 -3.107
H -1.013 -1.201 -3.539
H -0.873 -0.267 3.983
H 0.626 -0.681 3.119
H -0.823 -1.709 2.951
H 0.411 1.565 2.609
H 0.467 1.065 0.892
H -0.905 2.116 1.458

Product (Å), at -42.9 kcal/mol:
C 0.276 0.705 -1.573
N 0.477 -0.488 -0.768
C -0.491 -1.356 -0.372
N -1.632 -1.433 -1.189
C -1.527 -1.629 -2.584
Br -0.621 -3.326 -3.104
O -0.397 -2.043 0.636
N 0.997 1.491 1.872
C 0.689 0.475 2.868
C 1.469 2.578 2.299
H 0.730 1.549 -1.058
H -0.784 0.919 -1.692
H 0.734 0.600 -2.557
H -2.292 -2.058 -0.748
H -0.935 -0.873 -3.077
H -2.510 -1.693 -3.032
H -0.381 0.298 2.869
H 1.018 0.761 3.868
H 1.157 -0.459 2.569
H 1.652 2.768 3.352
H 1.198 -0.428 -0.069
H 1.703 3.367 1.589

Changing bonds at start, saddle and product (Å; atoms numbered as listed): O7–N8 1.44, 1.91, 4.00; C10–H21 1.09, 1.19, 3.84; N2–H21 2.43, 1.54, 1.01


SC1ONCS1 → S=CONCS

Reactant (Å):
S -0.943 1.776 1.131
C -0.839 -0.029 0.852
O -1.321 -0.384 -0.428
N -0.286 -0.152 -1.372
C 0.846 -0.887 -0.862
S 0.866 -0.653 0.965
H 0.373 1.989 1.216
H -1.491 -0.525 1.564
H -0.099 0.850 -1.309
H 0.722 -1.942 -1.080
H 1.764 -0.503 -1.299

Transition state (Å), 35.8 kcal/mol above it:
S -0.874 1.764 1.047
C -1.010 0.008 0.853
O -1.359 -0.493 -0.417
N -0.376 -0.059 -1.340
C 0.842 -0.648 -0.855
S 0.860 -0.515 0.993
H 0.881 0.935 1.058
H -1.603 -0.543 1.575
H -0.345 0.957 -1.206
H 0.859 -1.713 -1.062
H 1.716 -0.151 -1.268

Product (Å), at +4.2 kcal/mol:
S -1.758 1.856 0.787
C -1.902 0.247 0.639
O -1.199 -0.572 -0.130
N -0.226 0.047 -0.981
C 1.016 -0.667 -0.777
S 1.711 -0.676 0.905
H 2.144 0.589 0.892
H -2.633 -0.346 1.180
H -0.157 1.005 -0.626
H 0.866 -1.710 -1.039
H 1.729 -0.233 -1.473

Changing bonds at start, saddle and product (Å; atoms numbered as listed): S1–H7 1.34, 1.94, 4.10; C2–S6 1.82, 1.95, 3.74; S6–H7 2.70, 1.45, 1.34


CCS[C@]1(C)[C@H]2CN21 → C=C/N=C(/C)SCC

Reactant (Å):
C -0.964 -1.267 -1.788
C 0.449 -1.606 -1.349
S 0.719 -1.614 0.442
C 0.331 0.091 0.870
C -1.057 0.262 1.438
C 1.076 1.129 0.138
C 1.098 2.139 1.202
N 1.509 0.747 1.518
H -1.221 -0.242 -1.524
H -1.686 -1.935 -1.320
H -1.053 -1.363 -2.871
H 0.710 -2.622 -1.643
H 1.174 -0.941 -1.817
H -1.164 -0.383 2.309
H -1.272 1.285 1.735
H -1.799 -0.046 0.705
H 1.725 1.023 -0.715
H 0.174 2.528 1.607
H 1.934 2.824 1.224

Transition state (Å), 33.4 kcal/mol above it:
C -1.085 -1.037 -1.736
C 0.359 -1.404 -1.448
S 0.790 -1.694 0.288
C 0.414 -0.133 1.125
C -1.017 0.062 1.561
C 1.413 0.930 0.532
C 1.085 2.277 0.685
N 1.439 0.365 1.902
H -1.322 -0.046 -1.354
H -1.767 -1.757 -1.285
H -1.255 -1.027 -2.813
H 0.616 -2.353 -1.921
H 1.038 -0.651 -1.851
H -1.190 -0.595 2.414
H -1.183 1.086 1.887
H -1.730 -0.195 0.783
H 2.085 0.567 -0.232
H 0.316 2.552 1.390
H 1.676 3.064 0.235

Product (Å), at -35.5 kcal/mol:
C -0.978 -0.488 -1.716
C 0.373 -1.113 -1.425
S 0.518 -1.766 0.266
C -0.038 -0.410 1.289
C -0.991 -0.840 2.362
C 1.306 1.221 0.316
C 1.335 2.449 -0.206
N 0.290 0.817 1.186
H -1.138 0.396 -1.102
H -1.780 -1.197 -1.522
H -1.027 -0.185 -2.762
H 0.527 -2.005 -2.033
H 1.182 -0.420 -1.637
H -0.610 -1.722 2.875
H -1.129 -0.029 3.071
H -1.948 -1.112 1.918
H 2.101 0.506 0.124
H 0.546 3.156 0.007
H 2.144 2.752 -0.853

Changing bonds at start, saddle and product (Å; atoms numbered as listed): C4–C6 1.47, 1.57, 2.33; C7–N8 1.49, 2.29, 2.39